Computed reactant, transition state and product (gas phase, electronic energies; from a machine-learned potential, ±2 kJ/mol)

CCCCC(=O)C(C)CS → C/C=C(/O)CCCC.C=S

26
reactant, positions in Å
C -2.47 -1.97 1.56
C -2.30 -0.51 1.15
C -1.18 -0.28 0.14
C 0.21 -0.63 0.70
C 1.29 -0.50 -0.35
O 1.70 -1.49 -0.92
C 1.83 0.87 -0.75
C 1.72 1.92 0.35
C 1.12 1.36 -2.02
S 1.56 0.49 -3.54
H -1.60 -2.34 2.11
H -2.60 -2.60 0.68
H -3.34 -2.09 2.20
H -2.11 0.10 2.04
H -3.23 -0.15 0.72
H -1.19 0.76 -0.17
H -1.36 -0.89 -0.75
H 0.42 0.01 1.56
H 0.23 -1.66 1.03
H 2.88 0.71 -1.00
H 2.19 1.59 1.27
H 0.68 2.17 0.57
H 2.21 2.84 0.04
H 0.04 1.35 -1.88
H 1.41 2.40 -2.20
H 1.48 -0.75 -3.04

26
transition state, 165 kJ/mol above the reactant
C -2.37 -2.10 1.49
C -2.29 -0.63 1.08
C -1.18 -0.34 0.07
C 0.22 -0.59 0.65
C 1.30 -0.32 -0.34
O 1.54 -1.32 -1.17
C 1.94 0.89 -0.50
C 1.71 2.04 0.44
C 0.94 1.46 -2.29
S 1.12 0.37 -3.54
H -1.48 -2.42 2.02
H -2.49 -2.74 0.61
H -3.22 -2.26 2.15
H -2.15 -0.01 1.96
H -3.24 -0.33 0.63
H -1.25 0.71 -0.24
H -1.31 -0.94 -0.83
H 0.37 0.02 1.54
H 0.31 -1.64 0.94
H 2.86 0.87 -1.06
H 2.19 1.87 1.41
H 0.65 2.21 0.62
H 2.13 2.96 0.03
H -0.04 1.62 -1.84
H 1.58 2.34 -2.25
H 1.75 -0.96 -2.07

26
product, 133 kJ/mol relative to the reactant
C -2.43 -2.18 1.30
C -2.33 -0.68 1.00
C -1.14 -0.31 0.12
C 0.21 -0.58 0.79
C 1.35 -0.27 -0.13
O 1.50 -1.28 -1.05
C 2.11 0.83 -0.14
C 1.99 1.99 0.80
C 0.52 1.68 -2.96
S 0.72 0.30 -3.75
H -1.57 -2.53 1.88
H -2.46 -2.75 0.37
H -3.33 -2.41 1.86
H -2.28 -0.13 1.94
H -3.25 -0.36 0.50
H -1.19 0.75 -0.13
H -1.19 -0.87 -0.82
H 0.30 -0.00 1.70
H 0.29 -1.64 1.06
H 2.90 0.89 -0.89
H 2.90 2.13 1.38
H 1.16 1.87 1.50
H 1.82 2.92 0.25
H -0.46 2.14 -2.85
H 1.35 2.21 -2.50
H 2.10 -0.98 -1.75

Bond lengths, start to saddle to product (Å; atoms in order): C7–C9 1.54, 2.13, 3.35; S10–H26 1.34, 2.07, 2.74; O6–H26 2.26, 1.00, 0.96


CC1=NCC1=N → C/N=C(/C)C#N

12
reactant, positions in Å
C 0.27 -1.81 0.52
C 0.18 -0.48 -0.11
N 0.58 -0.10 -1.28
C 0.11 1.31 -1.07
C -0.34 0.84 0.31
N -0.90 1.27 1.36
H 0.73 -2.52 -0.16
H -0.72 -2.16 0.80
H 0.86 -1.76 1.44
H -0.67 1.61 -1.76
H 0.93 2.03 -1.09
H -1.13 2.26 1.27

12
transition state, 336 kJ/mol above the reactant
C 0.44 -1.89 0.33
C 0.19 -0.49 -0.08
N 0.48 0.09 -1.18
C 0.00 1.45 -1.02
C -0.48 0.57 0.74
N -1.03 0.96 1.76
H -0.51 -2.39 0.57
H 0.93 -2.42 -0.48
H 1.06 -1.92 1.22
H 0.80 2.18 -1.02
H -0.80 1.70 -1.71
H -0.80 1.74 0.67

12
product, -79 kJ/mol relative to the reactant
C 0.41 -1.87 0.37
C 0.06 -0.43 0.16
N 0.34 0.18 -0.92
C -0.01 1.58 -1.08
C -0.61 0.23 1.28
N -1.14 0.72 2.18
H -0.49 -2.45 0.57
H 0.90 -2.24 -0.53
H 1.07 -1.98 1.22
H 0.90 2.13 -1.29
H -0.65 1.67 -1.96
H -0.51 2.02 -0.22

Changing bonds at start, saddle and product (Å; atoms numbered as listed): C4–C5 1.53, 2.02, 2.79; N6–H12 1.02, 1.36, 2.80; C4–H12 2.81, 1.89, 1.09